Easiest reactions found, calculated (gas phase, electronic energies; reactants and products apart; closed-shell steps only)

Reactions of CC1=C2[C@H](CC1)C[C@@H]2C
→ C[C@H]1C[C@H]2C[C@@H]3[C@@H](C)[C@@]213: ΔE = 122 ± 2 kJ/mol, barrier 319 ± 2 kJ/mol


Reactions of C[C@H]1O[Si@@]1(C)Cl
→ C=C[Si](C)(O)Cl: ΔE = -132 ± 2 kJ/mol, barrier 175 ± 2 kJ/mol
→ CC(=O)[SiH](C)Cl: ΔE = 22 ± 2 kJ/mol, barrier 277 ± 2 kJ/mol
→ C=[Si](Cl)C(C)O: ΔE = 178 ± 2 kJ/mol, barrier 282 ± 2 kJ/mol


Reactions of C=CC(=S)CCCC
→ CCCCC1=CCS1: ΔE = 14 ± 2 kJ/mol, barrier 133 ± 2 kJ/mol  (ring closure (ring of 4))
→ C=CC.C=CC(=C)S: ΔE = 116 ± 2 kJ/mol, barrier 213 ± 2 kJ/mol  (loss of propene)
→ C=C/C(S)=C/CCC: ΔE = 9 ± 2 kJ/mol, barrier 259 ± 2 kJ/mol  ([1,3] hydrogen shift)
→ C=C=C(S)CCCC: ΔE = 72 ± 2 kJ/mol, barrier 266 ± 2 kJ/mol  ([1,3] hydrogen shift)
→ CCC1CCC(=S)C1: ΔE = -67 ± 2 kJ/mol, barrier 372 ± 3 kJ/mol


Reactions of C=COSCC.ClC1C=N1
→ CCSOCCC1N=C1Cl: ΔE = -107 ± 3 kJ/mol, barrier 114 ± 3 kJ/mol  (addition)
→ CCSO[C@H](C)[C@H]1N=C1Cl: ΔE = -116 ± 3 kJ/mol, barrier 149 ± 3 kJ/mol  (addition)
→ CCSOC(C)N1C=C1Cl: ΔE = 43 ± 3 kJ/mol, barrier 195 ± 3 kJ/mol  (addition)


Reactions of B[C@H]1O[C@@H]1C.C=C(CC)N=S
→ CC/C(CB[C@H]1O[C@@H]1C)=N/S: ΔE = -217 ± 9 kJ/mol, barrier 20 ± 9 kJ/mol  (addition)
→ B[C@@]1(S/N=C(\C)CC)O[C@@H]1C: ΔE = -158 ± 9 kJ/mol, barrier 139 ± 9 kJ/mol  (addition)
→ B[C@H]1O[C@@H]1CC/C(CC)=N\S: ΔE = -162 ± 9 kJ/mol, barrier 145 ± 9 kJ/mol  (addition)
→ CC/C1=N/[SH+][BH2-]C2OC2CC1: ΔE = -180 ± 9 kJ/mol, barrier 149 ± 9 kJ/mol


Reactions of O=C(OC=S)C1NS1
→ O=C(/C=[NH+]\[S-])OC=S: ΔE = 7 ± 2 kJ/mol, barrier 159 ± 9 kJ/mol  (ring opening)
→ N=C(S)C(=O)OC=S: ΔE = -74 ± 2 kJ/mol, barrier 208 ± 9 kJ/mol
→ N=CSC(=O)OC=S: ΔE = -73 ± 2 kJ/mol, barrier 213 ± 9 kJ/mol
→ O=C=C1NS1.O=CS: ΔE = 199 ± 3 kJ/mol, barrier 227 ± 2 kJ/mol
→ O/C(OC=S)=C1/NS1: ΔE = 140 ± 2 kJ/mol, barrier 333 ± 3 kJ/mol  ([1,3] hydrogen shift)